Computed activation energies (gas phase, no zero-point energy; relative to separate molecules; closed-shell steps only; machine-learned potential)

**C=C1C/C1=C\C.C=C=CCCP**
→ CC1C/C(=C/CCP)CC2=C1C2: activation energy 1.23 ± 0.04 eV  ([4+2] cycloaddition)
→ C=C=CCCPCC1C/C1=C\C: activation energy 3.00 ± 0.04 eV  (addition)
**C[O+]=C1C=CC(=C(C)CO)C=C1**
→ COc1ccc(C(C)C=[OH+])cc1: activation energy 1.03 ± 0.02 eV  ([1,2] hydrogen shift)
**O=C=CCOC(=O)C(=O)F**
→ C=CC(=O)OC(=O)C(=O)F: activation energy 1.07 ± 0.03 eV  ([3,3] sigmatropic shift)
→ C=C=C=O.O=C(O)C(=O)F: activation energy 1.81 ± 0.03 eV
→ O=C1C=COC(=O)C1(O)F: activation energy 3.47 ± 0.03 eV
**CCC12CC1=COC2=O**
→ C=C(C=O)C(=C=O)CC: activation energy 0.80 ± 0.09 eV
→ C/C=C1/CC=COC1=O: activation energy 2.04 ± 0.02 eV
→ CCc1cccoc1=O: activation energy 2.11 ± 0.09 eV
→ CCC1C=C=COC1=O: activation energy 2.16 ± 0.02 eV
**C#CC1CC1=S.C=CNNC**
→ C=C(C/C=N/NC)C1CC1=S: activation energy 1.11 ± 0.03 eV  (addition)
**N/C=C(/Br)OCN**
→ C=N.NCC(=O)Br: activation energy 1.35 ± 0.02 eV
→ C=N.N/C=C(\O)Br: activation energy 2.50 ± 0.02 eV
**C/C=C/N=C(\F)PC(C)F**
→ C/C=C/N=C=PC(C)F.F: activation energy 2.03 ± 0.03 eV  (loss of hydrogen fluoride)
→ C/C=C/N/C(F)=P/C(C)F: activation energy 2.07 ± 0.03 eV  ([1,3] hydrogen shift)
→ C[C@@H](F)P[C@@]1(F)N=C[C@@H]1C: activation energy 2.32 ± 0.03 eV  (ring closure (ring of 4))
→ C/C=C/NC(F)=P.C=CF: activation energy 2.40 ± 0.03 eV
→ C/C=C/N=C(\F)P.C=CF: activation energy 3.13 ± 0.03 eV
**C=C=C(Br)CCC(C)(N)CC**
→ C=C[C@@]1(Br)CC[C@](N)(CC)C1: activation energy 2.53 ± 0.09 eV
→ C=C=C(Br)CC/C(C)=C\C.N: activation energy 3.28 ± 0.03 eV  (loss of ammonia)
→ C.C=C=C(Br)CC/C(N)=C/C: activation energy 3.87 ± 0.09 eV  (loss of methane)
→ C=C=C(Br)CCC(C)=N.CC: activation energy 4.31 ± 0.03 eV  (loss of ethane)